Calculated reaction path (gas phase, electronic energies; ±0.6 kcal/mol)

NC(N)OCS → N=CN.OCS

Start (Å)
N -2.1 -0.4 0.6
C -0.9 -0.3 -0.1
N -0.4 -1.6 -0.4
O 0.0 0.5 0.6
C 0.9 1.3 -0.1
S 2.2 0.5 -1.1
H -2.1 -1.2 1.2
H -2.2 0.5 1.2
H -1.1 0.2 -1.1
H -0.1 -2.0 0.5
H 0.4 -1.6 -1.0
H 1.4 2.0 0.5
H 0.3 1.9 -0.9
H 2.9 0.0 0.0

Saddle point (Å), 36.0 kcal/mol above the start
N -1.7 -0.6 0.9
C -1.5 -0.5 -0.4
N -1.4 -1.6 -1.2
O 0.2 0.8 0.4
C 1.4 1.5 0.1
S 2.9 0.5 0.3
H -1.5 -1.5 1.3
H -1.1 0.2 1.3
H -1.5 0.4 -0.9
H -1.2 -2.5 -0.8
H -1.2 -1.4 -2.2
H 1.5 2.4 0.7
H 1.5 1.8 -1.0
H 2.9 0.4 1.6

Product (Å), -0.2 kcal/mol from the start
N -0.8 -0.6 -0.2
C -1.3 -0.8 -1.4
N -1.2 -1.9 -2.2
O -0.3 1.6 1.4
C 1.0 1.7 1.3
S 2.0 0.2 1.9
H -0.3 -1.4 0.1
H -0.7 0.9 0.9
H -1.8 -0.0 -1.9
H -0.5 -2.6 -1.9
H -1.4 -1.9 -3.1
H 1.4 2.6 1.7
H 1.3 1.7 0.2
H 1.6 0.5 3.2

Bond lengths, start to saddle to product (Å; atoms in order): N1-H8 1.01, 1.03, 1.85; C2-O4 1.45, 2.31, 3.84; O4-H8 2.33, 1.79, 0.98


O=S(=O)([O-])OCc1ccco1 → O=S1(=O)OC/C(=C\C=C/[O-])O1

Start (Å)
C -0.7 1.1 -0.1
O -0.2 1.2 -1.4
S -1.0 0.3 -2.6
O -2.3 0.7 -2.5
O -0.2 0.7 -3.8
O -0.7 -1.1 -2.2
C 0.1 0.2 0.7
C 1.0 -0.8 0.4
C 1.5 -1.3 1.7
C 0.9 -0.5 2.6
O 0.1 0.4 2.1
H -1.8 0.7 -0.2
H -0.8 2.0 0.3
H 1.1 -1.2 -0.5
H 2.2 -2.1 1.9
H 1.0 -0.4 3.7

Saddle point (Å), 57.7 kcal/mol above the start
C -0.7 1.2 -0.1
O -0.5 1.7 -1.4
S -0.9 0.5 -2.5
O -2.3 0.6 -2.7
O -0.1 0.8 -3.6
O -0.6 -0.7 -1.7
C -0.1 -0.2 0.1
C 0.9 -1.1 0.3
C 1.5 -1.3 1.6
C 0.8 -0.5 2.5
O -0.0 0.3 2.1
H -1.8 1.1 0.1
H -0.3 1.9 0.6
H 1.1 -1.7 -0.6
H 2.2 -2.1 1.8
H 1.0 -0.7 3.6

Product (Å), 38.6 kcal/mol from the start
C -0.6 1.0 -0.1
O -0.7 1.7 -1.4
S -0.9 0.6 -2.5
O -2.2 0.6 -3.0
O 0.2 0.7 -3.5
O -0.7 -0.7 -1.6
C -0.2 -0.3 -0.4
C 0.7 -1.2 0.2
C 1.3 -1.1 1.5
C 0.8 -0.3 2.6
O -0.2 0.5 2.5
H -1.6 1.1 0.4
H 0.0 1.6 0.5
H 1.0 -2.0 -0.4
H 2.1 -1.7 1.8
H 1.3 -0.5 3.5

Changing bonds at start, saddle and product (Å; atoms numbered as listed): C7-O11 1.37, 2.15, 3.02; O6-C7 3.28, 1.87, 1.44